Calculated barriers (gas phase, electronic energies; ±9 kJ/mol)

reaction, barrier (kJ/mol)
CC#COBr>>C=CC(=O)Br  176